Computed activation energies (gas phase, electronic energies; relative to separate molecules; closed-shell steps only; machine-learned potential)

CC[N:1](OC#CN)[N:2](N)[NH2:3]>>CC[NH:1]OC#CN.N[N:2]=[NH:3]
broken N1–N2, N3–H4; formed N1–H4
barrier 48 ± 2 kcal/mol

CCN(OC#CN)[N:1]([NH2:2])[NH2:3]>>CCN(OC#CN)[N:1]=[NH:3].[NH3:2]
broken N1–N2, N3–H4; formed N2–H4
barrier 56 ± 1 kcal/mol


C#C[C:1]1(SNC)N[C:2]1=C>>C#C/[C:1](=[NH+]\[C-:2]=C)SNC
broken C1–C2
barrier 44 ± 1 kcal/mol

C=C1NC1(S[NH:3]C)[C:2]#[CH:1]>>C=C1NC12S[N:3](C)[C:2]2=[CH2:1]
broken N3–H4; formed C1–H4, C2–N3
barrier 63 ± 1 kcal/mol


CC1=NCN2C(=[CH2:1])[PH:2]OC2C1>>CC1=NCN2C([CH3:1])=[P:2]OC2C1
broken P2–H3; formed C1–H3
barrier 65 ± 1 kcal/mol

C=C1POC2[CH2:1]C(C)=NC[N:2]12>>C=C1POC2[CH:1]=C(C)[N-]C[NH+:2]12
broken C1–H3; formed N2–H3
barrier 66 ± 1 kcal/mol

C=C1POC2CC(C)=N[CH2:1][N:2]12>>C=C1POC(CC(C)=[N+]=[CH2:1])[N-:2]1
broken C1–N2
barrier 73 ± 2 kcal/mol

C=C1PO[CH:1]2C[C:2](C)=N[CH2:3][N:4]12>>C=C1PO[C:1](C[CH:2](C)N=[CH2:3])=[N:4]1
broken C1–H5, C3–N4; formed C2–H5
barrier 90 ± 1 kcal/mol


COc1ccc(C[C:1](=O)[F:2])cc1.[BH3:3]>>COc1ccc(C[CH:1]=O)cc1.[F:2][BH2:3]
broken C1–F2, B3–H4; formed C1–H4, F2–B3
barrier 7 ± 1 kcal/mol

CO[c:3]1cc[c:2](CC(F)=[O:1])cc1.[BH3:4]>>CO[C@H:3]1C=C[C@:2]2(C=C1)CC(F)=[O+:1][BH2-:4]2
broken B4–H5; formed O1–B4, C2–B4, C3–H5
barrier 34 ± 1 kcal/mol


CC#CC[C:1](F)=[O:2].C[BH:3]C>>CC#CC[CH:1](F)[O:2][B:3](C)C
broken B3–H4; formed C1–H4, O2–B3
barrier 8 ± 1 kcal/mol

C[BH:3][CH3:4].C[C:2]#[C:1]CC(=O)F>>C[C:2](=[C:1](CC(=O)F)[BH:3]C)[CH3:4]
broken B3–C4; formed C1–B3, C2–C4
barrier 20 ± 1 kcal/mol


CC#CC[C:1](F)=[O:2].C[NH2:3]>>CC#CC[C:1](F)([OH:2])[NH:3]C
broken N3–H4; formed C1–N3, O2–H4
barrier 25 ± 1 kcal/mol

CC#CC[C:1](=O)[F:2].[CH3:3][NH2:4]>>CC#CC[C:1](=O)[NH2:4].[F:2][CH3:3]
broken C1–F2, C3–N4; formed C1–N4, F2–C3
barrier 70 ± 1 kcal/mol

C[C:2]#[C:1]CC(=O)F.C[NH2:3]>>C/[C:2](=[CH:1]/CC(=O)F)[NH:3]C
broken N3–H4; formed C1–H4, C2–N3
barrier 82 ± 2 kcal/mol


C=CC1B(C)C[CH2:3][O:2][O:1]1>>C=CC(B(C)C[CH:3]=[O:2])[OH:1]
broken O1–O2, C3–H4; formed O1–H4
barrier 35 ± 2 kcal/mol

C=CC1O[O:1][CH2:2][CH2:3]B1C>>C=CC(O[OH:1])B(C)[CH:3]=[CH2:2]
broken O1–C2, C3–H4; formed O1–H4
barrier 59 ± 1 kcal/mol


C[CH2:1][N:2](C)[CH:3](N)N=[O:4]>>C/[CH:1]=[N:2]/C.N/[CH:3]=N/[OH:4]
broken C1–H5, N2–C3; formed O4–H5
barrier 38 ± 1 kcal/mol

CCN(C)[CH:1]([NH2:2])[N:3]=O>>CCN(C)[CH:1]=[NH:2].O=[NH:3]
broken C1–N3, N2–H4; formed N3–H4
barrier 42 ± 2 kcal/mol

CC[N:1]([CH3:2])[CH:3](N)N=[O:4]>>CC[N:1]=[CH2:2].N/[CH:3]=N/[OH:4]
broken N1–C3, C2–H5; formed O4–H5
barrier 46 ± 1 kcal/mol

CCN(C)[CH:1](N)N=[O:2]>>CCN(C)/[C:1](N)=N\[OH:2]
broken C1–H3; formed O2–H3
barrier 62 ± 1 kcal/mol

C[N:3](C(N)N=O)[CH2:2][CH3:1]>>C[NH:3]C(N)N=O.[CH2:1]=[CH2:2]
broken C1–H4, C2–N3; formed N3–H4
barrier 70 ± 1 kcal/mol